Lowest calculated barriers found (gas phase, no zero-point energy; from a machine-learned potential)

From C=C1C2=C(S2)N(CC)C1S

| product | barrier (eV) | reaction energy (eV) | kind |
|---|---|---|---|
| CC[N+]1=C2SC2=C(C)C1[S-] | 1.50 ± 0.04 | 0.25 ± 0.03 | [1,4] hydrogen shift |
| C=C(C=S)C1=C(NCC)S1 | 1.65 ± 0.03 | -1.06 ± 0.03 |  |

From CN1CC2=C(C1)OO2

| product | barrier (eV) | reaction energy (eV) | kind |
|---|---|---|---|
| CN1CC(=O)C(=O)C1 | 0.36 ± 0.09 | -4.98 ± 0.02 | ring opening |